Addition: 6 computed examples (gas phase, electronic energies; relative to separate molecules; closed-shell steps only; ±0.8 kcal/mol)

barrier in kcal/mol
CCC(=N)CBr.S=C1CSC1S | CC[C@@H](CBr)NSC1=CS[C@H]1S | 33.1
CC/N=C/CN.CPC(=O)CF | C/C=N/[C@@H](CN)[C@](O)(CF)PC | 36.2
C=CCC1CO1.SN=C1CCC1 | C[C@@H](C[C@@H]1CO1)N(S)C1=CCC1 | 42.6
CSC#CBr.OC1CC1=C=S | CS/C(=C\Br)C(=S)C1=C(O)C1 | 39.6
C=COC(=S)Cl.CC(C)S | C=COC(S)(Cl)C(C)(C)S | 66.9
C=C(N)COP.NC(Br)O[SiH3] | N[C@@H](COP)C[SiH2]O[C@H](N)Br | 43.8